Calculated reactions, lowest barriers found (gas phase, electronic energies; reactants and products apart; closed-shell steps only)

# NC/C=C/[SiH3].NC1=C2CC2S1

| product | reaction energy (eV) | barrier (eV) |
|---|---|---|
| N=C1S[C@H]2C[C@@]12[SiH2]CCCN | -3.36 ± 0.03 | 0.78 ± 0.04 |
| NC[C@H](C[SiH3])[C@]1(N)SC2=C1C2 | -0.25 ± 0.03 | 2.16 ± 0.03 |
| NC[C@H](C[SiH3])[C@@H]1C2=C(N)S[C@H]21 | -1.18 ± 0.03 | 3.46 ± 0.04 |

# CC/C=C/NO.CNS

| product | reaction energy (eV) | barrier (eV) |
|---|---|---|
| CC[C@H](S)[C@@H](NC)NO | -1.38 ± 0.03 | 1.96 ± 0.03 |

# CC/C([SiH2]C(C)O)=C(/C)O

| product | reaction energy (eV) | barrier (eV) |
|---|---|---|
| CC=O.CCC(=[SiH2])C(C)O | 1.83 ± 0.03 | 2.53 ± 0.03 |
| CC[C@H]([SiH2][C@@H](C)O)C(C)=O | -0.42 ± 0.03 | 2.65 ± 0.03 |
| CC[C@H]1[SiH2][C@H](C)O[C@]1(C)O | -0.50 ± 0.03 | 2.72 ± 0.03 |
| C.C=C([SiH2]C(C)O)C(C)=O | 0.41 ± 0.03 | 2.77 ± 0.03 |
| C=C[SiH2]/C(CC)=C(\C)O.O | 0.39 ± 0.03 | 2.86 ± 0.03 |
| C=C=C(CC)[SiH2]C(C)O.O | 1.24 ± 0.03 | 3.57 ± 0.03 |
| C.CCC(=C=O)[SiH2]C(C)O | 0.42 ± 0.03 | 3.75 ± 0.03 |
| C.CC/C([SiH2]C=O)=C(/C)O | 0.68 ± 0.03 | 3.79 ± 0.09 |

# CC#C[C@](N)(CC)[C@@H](N)C=O

| product | reaction energy (eV) | barrier (eV) |
|---|---|---|
| CC=C=C(N)CC.N=CC=O | 0.96 ± 0.03 | 2.25 ± 0.03 |
| CC#CC([NH3+])(CC)/C(N)=C/[O-] | 1.66 ± 0.03 | 2.46 ± 0.03 |
| CC#CC(N)(CC)/C(N)=C\O | 0.18 ± 0.03 | 3.30 ± 0.04 |